Calculated barriers (electronic energies, gas phase; relative to separate molecules; closed-shell steps only; ±0.6 kcal/mol)

reactant: C1=C(C=[O:2])[O:4][O:3]1.CC1(C#N)C[PH:1]1
product: CC1(C#N)C[PH:1]12[O:2]C=C(C=[O:3])[O:4]2
bonds: broken O3–O4; formed P1–O2, P1–O4
barrier: 6.2 kcal/mol

reactant: CNC/C(=C/C#[N:2])[NH2:1]
product: CNCC(C=C=[NH:2])=[NH:1]
bonds: broken N1–H3; formed N2–H3
barrier: 55.3 kcal/mol

reactant: N#C/[CH:4]=C(\N)[CH2:3][NH:2][CH3:1]
product: N#C[CH2:4]C(N)=[CH2:3].[CH2:1]=[NH:2]
bonds: broken C1–H5, N2–C3; formed C4–H5
barrier: 59.1 kcal/mol

reactant: C[NH:1]C/[C:2](N)=[CH:3]/C#N
product: C[N:1]1C[C:2]1(N)[CH2:3]C#N
bonds: broken N1–H4; formed N1–C2, C3–H4
barrier: 68.5 kcal/mol

reactant: CNC/C([NH2:1])=[CH:2]/C#N
product: CNCC(=[NH:1])[CH2:2]C#N
bonds: broken N1–H3; formed C2–H3
barrier: 69.1 kcal/mol

reactant: CN[CH2:1]/C(=C/C#N)[NH2:2]
product: CN/[CH:1]=C(\[CH-]C#N)[NH3+:2]
bonds: broken C1–H3; formed N2–H3
barrier: 77.5 kcal/mol